Calculated reactions, lowest barriers found (gas phase, no zero-point energy; products in contact; machine-learned potential)

From C=C(C)CN[O-]
- C=C([CH2-])CNO: barrier 14.9 ± 0.4 kcal/mol, energy change 8.4 ± 0.5 kcal/mol
- C[C-]1CNOC1: barrier 17.6 ± 0.4 kcal/mol, energy change 16.1 ± 0.4 kcal/mol
- C=C(C)C=N.[OH-]: barrier 26.3 ± 0.4 kcal/mol, energy change -35.6 ± 0.4 kcal/mol
- C=C(C)C[N-]O: barrier 35.0 ± 0.5 kcal/mol, energy change 11.1 ± 0.4 kcal/mol


From COCN[O-]
- C=N[O-].CO: barrier 12.5 ± 0.4 kcal/mol, energy change -22.0 ± 0.3 kcal/mol
- C1NO1.C[O-]: barrier 28.6 ± 0.4 kcal/mol, energy change 9.9 ± 0.3 kcal/mol
- COC[N-]O: barrier 31.1 ± 0.3 kcal/mol, energy change 2.5 ± 0.3 kcal/mol
- CO[CH-]NO: barrier 34.7 ± 0.4 kcal/mol, energy change 22.4 ± 0.3 kcal/mol
- CONC[O-]: barrier 45.9 ± 0.4 kcal/mol, energy change -5.9 ± 0.3 kcal/mol
- O=[NH+]C[O-].[CH3-]: barrier 46.0 ± 2.0 kcal/mol, energy change 38.0 ± 2.0 kcal/mol


From CC(=O)OCN[O-]
- C=[NH+][O-].CC(=O)[O-]: barrier 1.6 ± 0.5 kcal/mol, energy change -38.3 ± 0.5 kcal/mol
- C=C([O-])OCNO: barrier 5.1 ± 0.5 kcal/mol, energy change -12.6 ± 0.5 kcal/mol
- C1NO1.CC(=O)[O-]: barrier 8.3 ± 0.5 kcal/mol, energy change -21.5 ± 0.5 kcal/mol
- C=NO.CC(=O)[O-]: barrier 29.0 ± 0.5 kcal/mol, energy change -32.1 ± 0.5 kcal/mol
- CC(=O)O[CH-]NO: barrier 29.7 ± 0.5 kcal/mol, energy change 15.1 ± 0.5 kcal/mol
- N=O.[CH2-]OC(C)=O: barrier 46.6 ± 0.5 kcal/mol, energy change 42.2 ± 2.1 kcal/mol


From C#CCCN[O-]
- [CH-]=C=CCNO: barrier 6.6 ± 0.4 kcal/mol, energy change -2.2 ± 0.4 kcal/mol
- [CH-]=C1CCNO1: barrier 9.8 ± 0.4 kcal/mol, energy change -0.3 ± 0.4 kcal/mol
- [C-]1=CONCC1: barrier 18.6 ± 0.4 kcal/mol, energy change -0.9 ± 0.4 kcal/mol
- [C-]#CCCNO: barrier 23.6 ± 0.4 kcal/mol, energy change -3.9 ± 0.4 kcal/mol
- C#CCC[N-]O: barrier 34.1 ± 0.4 kcal/mol, energy change 10.7 ± 0.4 kcal/mol
- C#CCC=N.[OH-]: barrier 34.6 ± 0.5 kcal/mol, energy change -36.9 ± 0.4 kcal/mol


From N#Cc1ccc(CN[O-])cc1
- N#Cc1c[c-]c(CNO)cc1: barrier 8.4 ± 0.8 kcal/mol, energy change 5.6 ± 0.8 kcal/mol
- N#C[C-]1C=CC2(C=C1)CNO2: barrier 11.1 ± 0.8 kcal/mol, energy change 8.1 ± 0.8 kcal/mol
- N#Cc1ccc([CH-]NO)cc1: barrier 22.0 ± 0.8 kcal/mol, energy change -8.8 ± 0.8 kcal/mol
- N#Cc1ccc(C[N-]O)cc1: barrier 32.8 ± 0.8 kcal/mol, energy change 8.6 ± 0.8 kcal/mol


From O=[N+]([O-])CN[O-]
- C=[NH+][O-].O=N[O-]: barrier 0.7 ± 0.4 kcal/mol, energy change -29.2 ± 0.4 kcal/mol
- C1NO1.O=N[O-]: barrier 13.8 ± 0.5 kcal/mol, energy change -13.0 ± 0.4 kcal/mol
- C=[N+]([O-])[O-].N=O: barrier 15.1 ± 0.4 kcal/mol, energy change 9.2 ± 2.0 kcal/mol
- [O-][N+]([O-])=CNO: barrier 20.3 ± 0.5 kcal/mol, energy change -17.3 ± 0.4 kcal/mol
- O=NCN([O-])O: barrier 22.8 ± 2.1 kcal/mol, energy change 14.2 ± 2.0 kcal/mol


From O=C(O)CCN[O-]
- N=CCC(=O)O.[OH-]: barrier 32.8 ± 0.5 kcal/mol, energy change -36.5 ± 0.5 kcal/mol
- O=C(O)CC[N-]O: barrier 34.8 ± 0.5 kcal/mol, energy change 11.8 ± 0.5 kcal/mol
- C1NO1.C=C([O-])O: barrier 37.0 ± 0.5 kcal/mol, energy change 12.4 ± 0.5 kcal/mol
- [NH-]OCCC(=O)O: barrier 49.4 ± 2.1 kcal/mol, energy change 16.9 ± 0.5 kcal/mol


From [O-]NCCCl
- C1CON1.[Cl-]: barrier 6.2 ± 0.3 kcal/mol, energy change -23.4 ± 0.4 kcal/mol
- ONC[CH-]Cl: barrier 11.8 ± 0.4 kcal/mol, energy change 8.5 ± 0.4 kcal/mol
- C=CNO.[Cl-]: barrier 26.8 ± 0.4 kcal/mol, energy change -28.8 ± 0.3 kcal/mol
- O[N-]CCCl: barrier 32.0 ± 0.3 kcal/mol, energy change 7.7 ± 0.3 kcal/mol


From CSCN[O-]
- [CH2-]SCNO: barrier 8.6 ± 0.4 kcal/mol, energy change 7.2 ± 0.4 kcal/mol
- C1NO1.C[S-]: barrier 19.4 ± 0.4 kcal/mol, energy change -2.0 ± 0.4 kcal/mol
- C#N.C[S-].O: barrier 27.9 ± 0.4 kcal/mol, energy change -65.0 ± 0.4 kcal/mol
- C=NO.C[S-]: barrier 35.6 ± 0.3 kcal/mol, energy change -13.8 ± 0.4 kcal/mol
- CONC[S-]: barrier 38.0 ± 0.4 kcal/mol, energy change -16.4 ± 0.4 kcal/mol


From [O-]NCCl
- C1NO1.[Cl-]: barrier 0.9 ± 0.3 kcal/mol, energy change -30.2 ± 0.3 kcal/mol
- N=O.[CH2-]Cl: barrier 42.0 ± 2.0 kcal/mol, energy change 37.8 ± 2.0 kcal/mol


From O=C(O)CN[O-]
- [O-]C1(O)CNO1: barrier 0.3 ± 0.4 kcal/mol, energy change -2.6 ± 0.4 kcal/mol
- C=C([O-])O.N=O: barrier 12.2 ± 0.4 kcal/mol, energy change 7.7 ± 2.0 kcal/mol
- [O-]/C(O)=C\NO: barrier 17.3 ± 0.5 kcal/mol, energy change -14.7 ± 0.4 kcal/mol
- [O-]/C(O)=C/NO: barrier 20.5 ± 0.4 kcal/mol, energy change -13.3 ± 0.4 kcal/mol


From CCCN[O-]
- C[CH-]CNO: barrier 20.6 ± 0.4 kcal/mol, energy change 20.2 ± 0.4 kcal/mol
- CCC=N.[OH-]: barrier 32.5 ± 0.4 kcal/mol, energy change -35.9 ± 0.3 kcal/mol
- CCC[N-]O: barrier 35.0 ± 0.3 kcal/mol, energy change 12.2 ± 0.4 kcal/mol
- C1[N-]O1.CC: barrier 65.2 ± 0.3 kcal/mol, energy change 28.1 ± 0.4 kcal/mol
- C1CON1.[CH3-]: barrier 65.5 ± 0.4 kcal/mol, energy change 60.0 ± 0.3 kcal/mol